Calculated reactions, lowest barriers found (gas phase, electronic energies; products apart; closed-shell steps only; from a machine-learned potential)

O=C1C=NSOC1CS
→ O=C1CN=S2OC1CS2: barrier 35.4 ± 0.7 kcal/mol   ΔE = 4.7 ± 0.6 kcal/mol
→ O=C1CN=[S+]OC1C[S-]: barrier 50.0 ± 2.2 kcal/mol   ΔE = 44.0 ± 2.1 kcal/mol  ([1,5] hydrogen shift)
→ OC1=C(CS)OSN=C1: barrier 55.1 ± 0.7 kcal/mol   ΔE = 10.9 ± 0.6 kcal/mol
→ O=C=CN=S.O=CCS: barrier 61.7 ± 0.6 kcal/mol   ΔE = 39.6 ± 0.6 kcal/mol  (retro-[4+2] cycloaddition)
→ OC1=C=NSOC1CS: barrier 73.7 ± 0.6 kcal/mol   ΔE = 46.1 ± 0.7 kcal/mol  ([1,3] hydrogen shift)
→ O=C(CS)C(=O)CN=S: barrier 77.4 ± 0.6 kcal/mol   ΔE = 20.2 ± 2.1 kcal/mol
→ C=S.O=C1C=NSOC1: barrier 91.6 ± 0.7 kcal/mol   ΔE = 30.3 ± 0.6 kcal/mol

CCc1[nH]o[nH]oc1C
→ CCC(=N)C(C)=O.N=O: barrier 16.2 ± 0.6 kcal/mol   ΔE = -36.7 ± 0.6 kcal/mol  (retro-[4+2] cycloaddition)

C[C@@H]1C(=O)CC=C[C@@H]1C
→ C=C/C=C\C/C(O)=C/C: barrier 61.8 ± 0.4 kcal/mol   ΔE = 30.4 ± 0.4 kcal/mol
→ CC1=C(O)CC=CC1C: barrier 74.8 ± 0.4 kcal/mol   ΔE = 7.9 ± 0.4 kcal/mol  ([1,3] hydrogen shift)
→ C/C=C(C)\C=C/CC=O: barrier 75.5 ± 0.4 kcal/mol   ΔE = 24.5 ± 0.4 kcal/mol
→ C.CC1C=CC=CC1=O: barrier 76.4 ± 0.4 kcal/mol   ΔE = 14.6 ± 0.4 kcal/mol  (loss of methane)
→ CCC(C)/C=C\C=C=O: barrier 83.9 ± 0.4 kcal/mol   ΔE = 23.4 ± 0.4 kcal/mol
→ C=CC(C)/C=C\CC=O: barrier 85.4 ± 0.4 kcal/mol   ΔE = 30.0 ± 0.4 kcal/mol
→ C/C=C\C(C)C(C)=C=O: barrier 87.5 ± 0.4 kcal/mol   ΔE = 26.5 ± 0.4 kcal/mol